Addition, calculated (gas phase, no zero-point energy; relative to separate molecules; closed-shell steps only)

(barrier, reaction energy; kcal/mol)
BO.O=C(O)CC(=O)OO → O=C(O)CC(OO)OBO: 16.1 ± 0.7, -41.7 ± 0.7
C=C1CC(F)O1.CC1CP1C=S → C[C@H]1CP1CSCC1=C[C@@H](F)O1: 26.8 ± 0.8, -11.8 ± 0.8
C/C(F)=C1/NO1.N=C(O)P → C[C@H](F)[C@]1(NC(=O)P)NO1: 38.8 ± 0.7, -51.1 ± 0.7
CC(=O)OO.O=COO → CC(=O)OOC(O)OO: 38.8 ± 0.4, -0.3 ± 0.4
C1=NCNCO1.C=NCC[SiH3] → [SiH3]CCNCC1N=CNCO1: 43.9 ± 0.8, -20.2 ± 0.8
C#CC(O)=S.CC1NC1(Br)Br → OC(S)=C=CCC1NC1(Br)Br: 63.0 ± 0.8, -10.3 ± 0.8